Easiest reactions found, calculated (gas phase, electronic energies; products apart; machine-learned potential)

**C=C1CC=CN(C)O1**
  C/N=C/C1CC(=O)C1   barrier 16.6 ± 0.6 kcal/mol, reaction energy -35.5 ± 0.6 kcal/mol
  C/N=C\C1CC(=O)C1   barrier 26.8 ± 2.1 kcal/mol, reaction energy -30.9 ± 0.6 kcal/mol
  C=N/C=C\CC(C)=O   barrier 28.1 ± 0.6 kcal/mol, reaction energy -39.4 ± 0.6 kcal/mol

**CC(C)(CC(N)=O)OCl**
  CC(C)(CC(=N)O)OCl   barrier 46.7 ± 0.6 kcal/mol, reaction energy 12.5 ± 0.6 kcal/mol
  COC(C)(Cl)CC(N)=O   barrier 55.5 ± 0.8 kcal/mol, reaction energy -31.9 ± 0.6 kcal/mol
  C=C(C)CC(N)=O.OCl   barrier 55.7 ± 0.6 kcal/mol, reaction energy 21.5 ± 0.6 kcal/mol
  CC(C)(/C=C(\N)O)OCl   barrier 61.8 ± 0.6 kcal/mol, reaction energy 22.9 ± 0.6 kcal/mol
  CC(C)(C)OCl.N=C=O   barrier 89.3 ± 0.6 kcal/mol, reaction energy 16.0 ± 0.6 kcal/mol

**C=CON/C=C\Cl**
  N=CC(Cl)CC=O   barrier 20.7 ± 0.5 kcal/mol, reaction energy -52.6 ± 0.5 kcal/mol
  O=CCN/C=C\Cl   barrier 26.2 ± 2.1 kcal/mol, reaction energy -44.8 ± 0.5 kcal/mol